Isomers by computed energy, kJ/mol (gas phase, no zero-point energy; best shapes found; machine-learned potential)

N#CSN=C=NCBr < N#CN(CBr)N=C=S < N#CN(CBr)C1=NS1 < [S-]c1nn(CBr)c#[n+]1
0, 48 ± 2, 85 ± 2, 207 ± 9